Calculated reactions, lowest barriers found (gas phase, no zero-point energy; products apart; machine-learned potential)

# CCC1(N)CN1
- CCC(=N)CN: barrier 48.0 ± 2.0 kcal/mol, energy change -14.8 ± 0.4 kcal/mol
- CCC(N)C=N: barrier 50.6 ± 0.5 kcal/mol, energy change -12.2 ± 0.4 kcal/mol
- [CH2-]/[NH+]=C(\N)CC: barrier 51.8 ± 0.4 kcal/mol, energy change 21.8 ± 0.4 kcal/mol
- C/C=C(/N)CN: barrier 55.4 ± 0.4 kcal/mol, energy change -11.2 ± 0.4 kcal/mol
- CC/C(N)=N\C: barrier 65.3 ± 0.4 kcal/mol, energy change -18.0 ± 0.4 kcal/mol
- C/C=C1\CN1.N: barrier 78.0 ± 0.4 kcal/mol, energy change 28.2 ± 0.4 kcal/mol